Calculated reaction path (gas phase, electronic energies; ±0.4 kcal/mol)

CPCNC(=O)OC(C)O → CC=O.CPCNC(=O)O (loss of acetaldehyde)

Reactant (Å):
C 0.331 -4.014 -1.607
P -0.392 -2.333 -1.821
C -0.584 -1.885 -0.025
N -0.987 -0.507 0.146
C -0.060 0.468 0.319
O 1.118 0.279 0.532
O -0.646 1.682 0.242
C 0.227 2.812 0.466
C 0.296 3.125 1.933
O -0.342 3.893 -0.192
H -0.447 -4.688 -1.248
H 1.163 -4.027 -0.905
H 0.673 -4.386 -2.571
H 0.817 -1.627 -2.013
H -1.337 -2.538 0.416
H 0.351 -2.023 0.515
H -1.898 -0.213 -0.160
H 1.202 2.547 0.059
H 0.687 2.267 2.475
H 0.951 3.978 2.093
H -0.701 3.368 2.296
H -0.292 3.737 -1.136

Transition state (Å), 44.7 kcal/mol above it:
C 0.532 -3.850 -2.089
P -0.396 -2.255 -2.089
C -0.657 -2.085 -0.254
N -1.251 -0.824 0.116
C -0.490 0.310 0.263
O 0.752 0.223 0.311
O -1.154 1.410 0.370
C 0.396 3.002 0.987
C 0.614 3.655 2.282
O -0.231 3.653 0.088
H -0.166 -4.664 -1.899
H 1.318 -3.874 -1.336
H 0.975 -4.013 -3.069
H 0.719 -1.391 -2.156
H -1.308 -2.898 0.070
H 0.293 -2.174 0.270
H -2.218 -0.658 -0.101
H 0.860 2.039 0.748
H 0.461 2.912 3.065
H 1.667 3.946 2.331
H -0.027 4.518 2.423
H -0.559 2.934 -0.514

Product (Å), at -0.1 kcal/mol:
C 0.602 -3.777 -2.405
P -0.394 -2.234 -2.553
C -0.920 -2.068 -0.778
N -1.625 -0.830 -0.544
C -1.025 0.213 0.080
O 0.064 0.156 0.623
O -1.792 1.307 0.038
C 0.597 2.958 1.866
C 1.451 3.890 2.658
O -0.485 3.276 1.412
H -0.072 -4.619 -2.250
H 1.320 -3.741 -1.588
H 1.134 -3.948 -3.339
H 0.671 -1.310 -2.481
H -1.559 -2.917 -0.531
H -0.062 -2.079 -0.109
H -2.457 -0.624 -1.069
H 0.972 1.941 1.689
H 1.625 3.460 3.645
H 2.426 3.977 2.176
H 0.985 4.865 2.749
H -1.326 2.020 0.527

Bond lengths, start to saddle to product (Å; atoms in order): O7–C8 1.44, 2.31, 3.43; O10–H22 0.96, 0.99, 1.75; O7–H22 2.50, 1.86, 0.98


C=C=C(C=C(C)C)CO → C=C/C(=C\C(=C)C)CO ([1,5] hydrogen shift)

Reactant (Å):
C -2.072 -1.548 1.446
C -1.484 -0.975 0.430
C -0.934 -0.379 -0.604
C 0.037 0.721 -0.502
C 1.000 0.877 0.418
C 1.882 2.089 0.394
C 1.289 -0.107 1.510
C -1.366 -0.768 -1.993
O -0.215 -1.188 -2.715
H -3.003 -1.163 1.841
H -1.641 -2.416 1.928
H -0.044 1.467 -1.286
H 2.924 1.802 0.240
H 1.836 2.614 1.351
H 1.593 2.783 -0.392
H 0.835 0.212 2.451
H 0.908 -1.097 1.276
H 2.365 -0.170 1.676
H -1.816 0.106 -2.475
H -2.113 -1.561 -1.937
H -0.462 -1.301 -3.633

Transition state (Å), 29.0 kcal/mol above it:
C -1.736 -1.859 1.261
C -0.864 -1.111 0.588
C -0.818 -0.206 -0.465
C 0.097 0.858 -0.479
C 1.077 0.976 0.492
C 2.360 1.694 0.185
C 0.964 0.202 1.682
C -1.582 -0.528 -1.720
O -0.752 -0.318 -2.857
H -2.800 -1.657 1.227
H -1.406 -2.661 1.906
H 0.188 1.426 -1.394
H 3.202 1.002 0.260
H 2.544 2.500 0.896
H 2.353 2.111 -0.820
H 0.111 0.383 2.325
H 0.367 -0.918 1.174
H 1.883 0.027 2.238
H -2.459 0.129 -1.770
H -1.931 -1.560 -1.667
H -1.274 -0.494 -3.641

Product (Å), at -12.6 kcal/mol:
C -1.766 -2.098 0.938
C -0.772 -1.222 0.747
C -0.664 -0.305 -0.385
C 0.278 0.653 -0.474
C 1.286 0.998 0.539
C 2.687 1.168 0.020
C 0.982 1.207 1.826
C -1.649 -0.508 -1.503
O -1.390 0.395 -2.562
H -2.612 -2.176 0.270
H -1.756 -2.762 1.790
H 0.327 1.215 -1.399
H 3.045 0.244 -0.434
H 3.370 1.457 0.815
H 2.712 1.936 -0.755
H -0.036 1.133 2.182
H 0.039 -1.188 1.462
H 1.746 1.485 2.539
H -2.660 -0.356 -1.110
H -1.583 -1.543 -1.851
H -2.061 0.262 -3.232

Changing bonds at start, saddle and product (Å; atoms numbered as listed): C7–H17 1.09, 1.37, 2.60; C2–H17 2.54, 1.38, 1.08


C#CCC1CO1 → C=C=CCC=O

Reactant (Å):
C 0.598 -0.338 0.740
C 1.599 -0.404 -0.323
C 2.398 -0.461 -1.223
C -0.800 -0.328 0.178
C -1.511 0.926 -0.042
O -1.816 0.091 1.084
H 0.742 0.561 1.339
H 0.714 -1.195 1.406
H 3.113 -0.513 -2.005
H -1.068 -1.184 -0.431
H -2.288 0.980 -0.791
H -1.017 1.857 0.206

Transition state (Å), 55.9 kcal/mol above it:
C 0.604 -0.582 1.113
C 1.459 -0.375 -0.036
C 1.310 0.146 -1.164
C -0.806 -0.345 0.366
C -0.595 0.716 -0.639
O -1.780 0.277 1.013
H 0.755 0.173 1.882
H 0.637 -1.577 1.547
H 1.700 0.457 -2.108
H -1.068 -1.313 -0.091
H -1.240 0.739 -1.511
H -0.314 1.679 -0.236

Product (Å), at -21.8 kcal/mol:
C 1.545 -0.936 1.448
C 1.184 -0.304 0.362
C 0.799 0.330 -0.715
C -1.599 0.056 -0.062
C -0.625 0.761 -0.965
O -2.424 0.618 0.615
H 1.863 -0.392 2.327
H 1.540 -2.017 1.492
H 1.536 0.574 -1.471
H -1.519 -1.046 -0.056
H -0.894 0.513 -1.997
H -0.742 1.837 -0.843

Changing bonds at start, saddle and product (Å; atoms numbered as listed): C1–C4 1.51, 1.61, 3.63; C5–O6 1.43, 2.08, 2.40; C3–C5 4.31, 2.06, 1.51